Computed reactions, easiest found (gas phase, electronic energies; machine-learned potential, ±3 kJ/mol)

CCB(C)C(=N)/N=C/CN

| product | barrier (kJ/mol) | reaction energy (kJ/mol) | kind |
|---|---|---|---|
| CCB(C)C1=NC(CN)N1 | 184 | 29 | ring closure (ring of 4) |